Calculated relative energies of isomers, eV (gas phase, no zero-point energy; best shapes found)

C=N/N=C1\CCN1C < C=CC(/N=N\C)=N/C < C=NCC=C=NNC < C/N=N\C1=CCN1C < C=N[N-]C1=CC[NH+]1C < CN1CC2C1=NN2C
0.00, 0.56 ± 0.02, 0.96 ± 0.02, 1.34 ± 0.02, 1.73 ± 0.02, 2.45 ± 0.02

---

CC1=NCCOC1 < CC1(N)C=COC1 < CC1=COCC1N < C=C1COCC1N < C[C@@]12COC[C@@H]1N2
0.00, 0.04 ± 0.02, 0.05 ± 0.02, 0.33 ± 0.02, 0.64 ± 0.02

---

Cc1ccccn1 < C#C/C=N\C(=C)C < C=C1CC=C=CN1 < CC1=NC=C=CC1 < CC1CC#CC=N1 < CC12CC=C1C=N2
0.00, 2.99 ± 0.02, 3.22 ± 0.02, 3.25 ± 0.02, 3.82 ± 0.02, 4.32 ± 0.02

---

CC(=O)OC(=O)/C=C/CO < CC(=O)OC(C=C=O)CO < CC(=O)OC(=O)CC1CO1 < C=C(O)OC(=O)/C=C/CO
0.00, 0.46 ± 0.02, 0.51 ± 0.02, 0.81 ± 0.02

---

C=C1C[C@@H](C)ON([Si@H](C)N)S1 < C=C1C[C@@H](C)N[Si@H](C)N(O)S1 < CC/C=C1\CON([SiH](C)N)S1 < C=C(/C=C/C)SN(O)[SiH](C)N < C[C@@H]1C=C(SN(O)[Si@@H](C)N)C1 < C/C=C/C(C)=[S+]/N([O-])[SiH](C)N
0.00, 0.03 ± 0.03, 0.30 ± 0.03, 0.38 ± 0.03, 0.80 ± 0.03, 1.25 ± 0.09

---

CSC(C)COC=O < CSC1(C)COCO1 < CC1(C)COCOS1 < COC(C)(C=O)SC < C=C(COCO)SC < COCOCC(C)=S
0.00, 0.62 ± 0.03, 0.85 ± 0.03, 0.88 ± 0.03, 1.17 ± 0.03, 1.45 ± 0.03

---

C=C/C=C(\C)C#CCSC < C=C(C#CCSC)/C=C\C < C=CCC(C)=C=C=CSC
0.00, 0.15 ± 0.03, 0.40 ± 0.03

---

N#COC=O < O=CN1[C]O1 < [C]1OC2ON12
0.00, 3.59 ± 0.02, 5.12 ± 0.02

---

CCC(O)/C=C/C=O < CC[C@@H]1O[C@H]1CC=O < CC[C@@H]1O[C@@H]1CC=O < CC[C@@H]1O[C@@H]1/C=C\O < CCC(O)C=C=CO
0.00, 0.54 ± 0.01, 0.62 ± 0.01, 0.67 ± 0.01, 1.06 ± 0.01

---

CNC(=S)/N=C(\CCl)C(C)O < C/N=C(S)\N=C(/CCl)C(C)O < C=N/C(S)=N\[C@@H](CCl)[C@@H](C)O
0.00, 0.57 ± 0.03, 0.78 ± 0.03